Calculated reaction energies (gas phase, electronic energies; machine-learned potential, ±0.7 kcal/mol)

reaction, reaction energy (kcal/mol)
CC(=O)[NH+]1CC1C1CCC1>>C/C(O)=[N+]1\CC1C1CCC1  3